Computed activation energies (gas phase, no zero-point energy; closed-shell steps only; from a machine-learned potential, ±0.6 kcal/mol)

**C=C1OCC(N)C(=O)O1**
- C=C(N)C(=O)OC(C)=O: barrier 58.1 kcal/mol
- CC(=O)OCC=N.[C-]#[O+]: barrier 64.6 kcal/mol  (loss of carbon monoxide)
- CC(=O)OCC(N)=C=O: barrier 66.0 kcal/mol
- C=C(O)OCC(N)=C=O: barrier 71.9 kcal/mol
- C=C(O)OC(=O)C(=C)N: barrier 72.2 kcal/mol
- C#COCC(N)C(=O)O: barrier 72.5 kcal/mol

* * *

**COC1(Br)OB1S**
- COC(=O)B(S)Br: barrier 17.8 kcal/mol
- CO[C]Br.O=BS: barrier 22.8 kcal/mol  (retro-[2+1] cycloaddition)
- COB(S)C(=O)Br: barrier 40.8 kcal/mol